Reactions found by calculation (gas phase, no zero-point energy; products apart; closed-shell steps only; machine-learned potential, ±0.6 kcal/mol)

CN/C=[CH:1]/[S:2][S:3]SC → CNC=[C:1]=[S:2].CS[SH:3] (fragmentation): broken C1–H4, S2–S3; formed S3–H4; barrier 55.1 kcal/mol, ΔE 41.4 kcal/mol

CSSS/[CH:2]=C/[NH:1]C → CSSS[CH2:2]/C=[N:1]/C ([1,3] hydrogen shift): broken N1–H3; formed C2–H3; barrier 61.3 kcal/mol, ΔE -0.5 kcal/mol

CN/[CH:1]=[CH:2]/SS[S:3][CH3:4] → CN[C@@H:1]1[C@H:2]([CH3:4])SS[S:3]1 (rearrangement): broken S3–C4; formed C1–S3, C2–C4; barrier 74.2 kcal/mol, ΔE -8.5 kcal/mol

C[C:3](S[CH:2]=[CH2:1])=C1CC[CH2:4]1 → C[C@@:3]1(C2=[CH:4]CC2)S[C@@H:2]1[CH3:1] (rearrangement): broken C4–H5; formed C1–H5, C2–C3; barrier 42.0 kcal/mol, ΔE -4.9 kcal/mol

C(=[CH2:1])[S:2][C:3](=C1CCC1)[CH3:4] → C([CH3:1])=[S:2].C1CC(=[C:3]=[CH2:4])C1 (fragmentation): broken S2–C3, C4–H5; formed C1–H5; barrier 60.1 kcal/mol, ΔE 36.0 kcal/mol